Calculated reaction path (electronic energies, gas phase; from a machine-learned potential, ±0.4 kcal/mol)

O/C=C1\CC=CO1 → O/C=C1\CC[C]O1 ([1,2] hydrogen shift)

Reactant (Å):
O -1.6 -1.9 -1.2
C -1.6 -0.9 -0.2
C -0.6 -0.1 0.1
C 0.8 -0.1 -0.5
C 1.4 1.0 0.3
C 0.5 1.4 1.2
O -0.7 0.8 1.1
H -0.7 -1.8 -1.7
H -2.6 -0.9 0.3
H 0.7 0.2 -1.6
H 1.3 -1.0 -0.5
H 2.4 1.4 0.2
H 0.6 2.2 1.9

Transition state (Å), 66.3 kcal/mol above it:
O -1.7 -1.8 -1.3
C -1.6 -1.0 -0.2
C -0.6 -0.2 0.2
C 0.7 -0.0 -0.5
C 1.3 1.0 0.5
C 0.5 1.2 1.6
O -0.7 0.6 1.3
H -0.8 -1.7 -1.8
H -2.5 -1.0 0.4
H 0.7 0.4 -1.5
H 1.3 -0.9 -0.5
H 2.4 1.4 0.4
H 0.7 2.2 0.7

Product (Å), at 40.8 kcal/mol:
O -1.8 -1.6 -1.3
C -1.6 -1.0 -0.1
C -0.6 -0.3 0.2
C 0.7 0.0 -0.5
C 1.3 1.2 0.4
C 0.4 1.2 1.7
O -0.6 0.4 1.5
H -1.0 -1.5 -1.8
H -2.5 -1.0 0.5
H 0.6 0.4 -1.5
H 1.4 -0.8 -0.4
H 2.3 1.1 0.7
H 1.1 2.2 -0.0

Changing bonds at start, saddle and product (Å; atoms numbered as listed): C6–H13 1.08, 1.28, 2.08; C5–H13 2.19, 1.36, 1.09


C=C(N)C(=C=O)NC → CNC1=C(N)CC1=O (ring closure (ring of 4))

Reactant (Å):
C 0.7 -2.0 -1.5
C -0.0 -0.9 -1.1
N -1.1 -0.4 -1.8
C 0.2 -0.2 0.2
C 1.4 -0.3 0.8
O 2.4 -0.3 1.3
N -0.8 0.6 0.8
C -0.4 1.7 1.6
H 0.6 -2.4 -2.4
H 1.4 -2.4 -0.8
H -1.1 -0.6 -2.8
H -1.3 0.6 -1.5
H -1.5 0.0 1.3
H 0.2 2.4 1.0
H 0.2 1.3 2.5
H -1.2 2.2 2.0

Transition state (Å), 12.0 kcal/mol above it:
C 0.8 -1.8 -1.3
C -0.2 -0.8 -1.1
N -1.1 -0.3 -2.0
C 0.0 -0.2 0.2
C 1.3 -0.5 0.5
O 2.4 -0.3 0.9
N -0.9 0.5 1.0
C -0.3 1.6 1.7
H 1.2 -2.0 -2.3
H 0.9 -2.6 -0.6
H -1.1 -0.8 -2.9
H -1.5 0.5 -1.8
H -1.5 -0.0 1.5
H 0.2 2.3 1.0
H 0.4 1.3 2.5
H -1.1 2.2 2.2

Product (Å), at -14.1 kcal/mol:
C 1.0 -1.5 -1.1
C -0.3 -0.8 -1.0
N -1.4 -0.8 -1.8
C -0.1 -0.1 0.2
C 1.2 -0.7 0.3
O 2.2 -0.7 1.0
N -0.9 0.8 0.9
C -0.1 1.8 1.6
H 1.6 -1.3 -1.9
H 0.9 -2.6 -0.9
H -1.3 -1.2 -2.8
H -2.1 -0.1 -1.7
H -1.5 0.3 1.5
H 0.5 2.4 0.9
H 0.7 1.3 2.3
H -0.7 2.4 2.2

Bond lengths, start to saddle to product (Å; atoms in order): C1–C5 2.88, 2.22, 1.56